Substituent effects on [R]C1=CC2C=CCC1C2, computed (gas phase, no zero-point energy; closed-shell steps only; lowest routes found; ±0.03 eV)

R = bromo: BrC1=C[C@H]2C=CC[C@@H]1C2 → Br[C@@H]1[C@H]2[C@H]3C=C[C@@H]1C[C@H]32

| R | barrier relative to R = H (eV) | reaction energy (eV) |
|---|---|---|
| trimethylsilyl | -0.17 | 0.11 |
| H | 0.00 | -0.10 |
| trifluoromethyl | 0.04 | -0.11 |
| fluoromethyl | 0.04 | -0.06 |
| ethyl | 0.09 | 0.02 |
| 2-hydroxyethyl | 0.16 | 0.10 |
| bromo | 0.21 | -0.15 |
| mercapto | 0.27 | 0.01 |
| chloro | 0.28 | -0.12 |
| fluoro | 0.41 | -0.17 |
(R = H: 2.27 eV)